Computed reactant, transition state and product (electronic energies, gas phase; ±2 kJ/mol)

C=[NH2+].O=C=NCF → O=C1[NH2+]CN1CF ([2+2] cycloaddition)

Reactant (Å):
C -0.6 1.2 -1.5
N 0.5 0.7 -0.8
C 1.7 0.7 -1.1
O 2.8 0.6 -1.3
F -1.7 0.6 -1.0
H -0.5 1.0 -2.5
H -0.7 2.3 -1.3
C -0.4 -0.6 1.4
N 0.0 -1.8 1.6
H -1.3 -0.5 0.8
H 0.0 0.2 2.0
H -0.4 -2.6 1.1
H 0.8 -2.0 2.2

Transition state (Å), 32 kJ/mol above it:
C -0.7 1.2 -1.2
N 0.2 0.3 -0.5
C 1.1 -0.3 -1.1
O 2.0 -0.8 -1.6
F -1.8 0.5 -1.6
H -0.3 1.6 -2.1
H -1.0 2.0 -0.5
C -0.2 -0.3 1.0
N 0.6 -1.3 1.4
H -1.2 -0.6 0.8
H -0.1 0.7 1.6
H 0.4 -2.2 1.3
H 1.4 -1.1 2.0

Product (Å), at +2 kJ/mol:
C -0.7 1.2 -1.2
N 0.0 0.4 -0.3
C 1.0 -0.5 -0.5
O 1.8 -0.8 -1.4
F -1.8 0.5 -1.6
H -0.0 1.4 -2.0
H -1.0 2.1 -0.7
C -0.3 -0.2 1.0
N 0.8 -1.1 0.9
H -1.3 -0.7 1.0
H -0.2 0.5 1.8
H 0.5 -2.1 0.9
H 1.6 -1.0 1.6

Changing bonds at start, saddle and product (Å; atoms numbered as listed): N2–C8 2.74, 1.69, 1.46; C3–N9 4.01, 2.75, 1.62